Loss of methylamine, calculated barrier and reaction energy (electronic energies, gas phase; products apart; closed-shell steps only; ±0.02 eV)

(barrier, reaction energy; eV)
NCC1COCN1 → C1=NCOC1.CN: 4.21, 0.79
CNN(C)C#CC(O)O → C=NC#CC(O)O.CN: 3.01, -0.12
CCCC(C)SNC → CCCC(C)=S.CN: 2.54, 0.40
CN[C@H](N)[C@H](Cl)CN → CN.N=CC(Cl)CN: 2.47, 0.81
CNC(N)C(=N)N → CN.N=CC(=N)N: 2.18, 0.67
CCB(S)CN → CCB=S.CN: 2.44, 0.43
NCCC(O)CN → CN.NCCC=O: 4.06, 0.80